Computed reactions, easiest found (gas phase, electronic energies; reactants and products apart; closed-shell steps only; from a machine-learned potential, ±0.6 kcal/mol)

From CNC(=O)C(=S)C(C)(C)OC

| product | reaction energy (kcal/mol) | barrier (kcal/mol) |
|---|---|---|
| C=O.CNC(=O)C(S)=C(C)C | 9.4 | 38.8 |
| CNC(=O)C1SCOC1(C)C | -22.2 | 54.1 |
| C=C(C)OC.CNC(=O)C=S | 20.5 | 66.2 |
| CN=C=O.COC(C)(C)C=S | 18.8 | 84.7 |

* * *

From CC[C@]1(N)N=C[C@]1(C)O

| product | reaction energy (kcal/mol) | barrier (kcal/mol) |
|---|---|---|
| C=C.CC1(O)CN=C1N | 19.0 | 59.0 |
| CCC(=N)C(C)(O)C=N | -13.7 | 67.2 |
| CC[C@]1(N)N[C@@H]2O[C@@]21C | 13.9 | 71.4 |
| CCC(N)/N=C\C(C)=O | -8.2 | 74.1 |

* * *

From CSCCNCCl

| product | reaction energy (kcal/mol) | barrier (kcal/mol) |
|---|---|---|
| C=NCCSC.Cl | 18.1 | 24.9 |
| C=CSC.NCCl | 15.5 | 72.8 |
| C=CNCCl.CS | 19.2 | 74.2 |

* * *

From C=C(N)C(S)Cl.O=N[C@H]1C2=C[C@@H]21

| product | reaction energy (kcal/mol) | barrier (kcal/mol) |
|---|---|---|
| C[C@](N)([C@@H](S)Cl)[C@H]1C2=C(N=O)[C@H]21 | -18.4 | 31.3 |

* * *

From C#C[C@]1(N)N[C@@H](C)C/C1=C/C

| product | reaction energy (kcal/mol) | barrier (kcal/mol) |
|---|---|---|
| C#CC1=NC(C)C/C1=C/C.N | 3.1 | 54.4 |

* * *

From C1CO1.S=C/N=C\Br

| product | reaction energy (kcal/mol) | barrier (kcal/mol) |
|---|---|---|
| Br/C=N\C1OCCS1 | -48.0 | 37.4 |
| S/C=N\[C@H](Br)[C@@H]1CO1 | -24.1 | 39.0 |
| BrC/N=C\SC1CO1 | -19.6 | 47.7 |